Isomers, calculated energies in kJ/mol (electronic energies, gas phase; best shapes found; ±3 kJ/mol)

isomer,energy
OC1(CO[SiH3])C=NSCC1,0
OC[C@@]1(O)CCSN2[SiH2][C@H]21,127
OC[C@@]1(O)CC=S=N[C@H]1[SiH3],182
O[C@@]12CCSN(OC1)[C@H]2[SiH3],236
CON1SCCC(=O)C1[SiH3],240
CCSN1OCC(=O)C1[SiH3],249